Computed reactions and their energies (gas phase, no zero-point energy; relative to separate molecules; products apart, ions in contact; closed-shell steps only)

reaction, reaction energy (kJ/mol)
C[C@H]1N[C@]12C[C@@H]2C=O -> CC1OC=CCC1=N | -141 ± 2
C[C@H]1N[C@]12C[C@@H]2C=O -> CC1N/C1=C/C=C\O | 5 ± 2
C[C@H]1N[C@]12C[C@@H]2C=O -> CC1N=C1C/C=C/O | 2 ± 2
C[C@H]1N[C@]12C[C@@H]2C=O -> C[C@H]1N[C@@H]1CC=C=O | -49 ± 2
C[C@H]1N[C@]12C[C@@H]2C=O -> CC1N=C1CCC=O | -38 ± 2
C[C@H]1N[C@]12C[C@@H]2C=O -> C[C@H]1N[C@]12C/C2=C/O | 89 ± 2
C[C@H]1N[C@]12C[C@@H]2C=O -> C[C@@H](N)C1=C[C@@H]1C=O | 19 ± 2
COC(=O)/C(C)=N/[OH2+] -> COC(=O)/C(C)=[NH+]/O | -117 ± 2
C=C1N[C@H](OC)[C@@H](N)P1 -> COC(C=N)NC(C)=P | 59 ± 3
C=C1N[C@H](OC)[C@@H](N)P1 -> C=C1[NH2+][C@H](OC)[C@@H](N)[P-]1 | 152 ± 3
C=C1N[C@H](OC)[C@@H](N)P1 -> C=C1N=CC(N)P1.CO | 67 ± 3
C=C1N[C@H](OC)[C@@H](N)P1 -> C=C1NC=C(N)P1.CO | 72 ± 3
C=C1N[C@H](OC)[C@@H](N)P1 -> C=C(P)NC(C=N)OC | 91 ± 3
C=C1N[C@H](OC)[C@@H](N)P1 -> C=C(/N=C\OC)P[CH-][NH3+] | 258 ± 3
CN/C(F)=C(/F)OC(C)(S)Cl -> CC(=[SH+])Cl.CN/C(F)=C(\[O-])F | 106 ± 9
CN/C(F)=C(/F)OC(C)(S)Cl -> CC(=S)Cl.CN/C(F)=C(\O)F | 30 ± 3
C=C1CN(SC=N)C1=O -> C=C1C=NC1=O.NC=S | 58 ± 3
C=C1CN(SC=N)C1=O -> C1NC2OC3=C1CN3S2 | 232 ± 3
C=C1CN(SC=N)C1=O -> C=C1CNSC=NC1=O | -39 ± 3
C=C1CN(SC=N)C1=O -> C=C(C=O)/C=N/SC=N | 14 ± 3
C=C1CN(SC=N)C1=O -> C#N.C=CCN([S-])C#[O+] | 151 ± 3
C=C1CN(SC=N)C1=O -> OC1=NCC12CN2C=S | 87 ± 3
CC[C@]1(F)C[C@H]2CC[C@@H]1O2 -> C/C=C1/C[C@H]2CC[C@@H]1O2.F | 71 ± 3
CC[C@]1(F)C[C@H]2CC[C@@H]1O2 -> CCC1=C[C@H]2CC[C@@H]1O2.F | 91 ± 3
CC[C@]1(F)C[C@H]2CC[C@@H]1O2 -> CC[C@]1(F)CC=CC[C@@H]1O | 7 ± 3
CC[C@]1(F)C[C@H]2CC[C@@H]1O2 -> CC[C@]1(F)C=CCC[C@@H]1O | 11 ± 3
CC[C@]1(F)C[C@H]2CC[C@@H]1O2 -> CC[C@@]1(F)C=CC[C@@H](O)C1 | 10 ± 3
CC[C@]1(F)C[C@H]2CC[C@@H]1O2 -> CC[C@@H]1OC=C[C@@]1(F)CC | 41 ± 3
N#CO[C@]12[C]N[C@@]1(O)O2 -> N#COC(=O)C1(O)[C]N1 | -181 ± 3
CC(=O)C1=CS1.CCC1OP1N -> CC[C@H]1OP1N[C@@H]1S/C1=C(\C)O | -137 ± 4
CC(=O)C1=CS1.CCC1OP1N -> CCC1([S+]2C/C2=C(/C)[O-])OP1N | -27 ± 4